Calculated relative energies of isomers, kcal/mol (gas phase, electronic energies; best shapes found; from a machine-learned potential, ±0.6 kcal/mol)

| isomer | energy |
|---|---|
| C[C@@H]1NC=C[Si@@H]1C=C=O | 0 |
| N[C@H]1CC=C[Si@@H]1C=C=O | 5 |
| C=C1N[C@@H](C)[Si@H]1C=C=O | 22 |
| C#C[Si@H](C=C=O)[C@H](C)N | 25 |
| C#C[Si@]1(/C=C/[O-])[NH2+][C@H]1C | 51 |

| isomer | energy |
|---|---|
| CO[C@H]1N=C[C@@H](C)[C@H]1O | 0 |
| C/C=C\N=C(/CO)OC | 10 |
| C=C/C=N\C(CO)OC | 21 |
| CC/C=N\C1(OC)CO1 | 31 |

| isomer | energy |
|---|---|
| CCCCSC/C(F)=N/S | 0 |
| CCCCS/C=C(/F)NS | 9 |
| CCCCSC/C(F)=[NH+]/[S-] | 13 |

| isomer | energy |
|---|---|
| CCN1/C(=C/Cl)NCC1C | 0 |
| C=CCN/C(=C\Cl)NCC | 18 |
| C=N/C(=C\Cl)N(CC)CC | 25 |
| CC[NH+]1/C(=C/Cl)[N-]CC1C | 40 |

| isomer | energy |
|---|---|
| CC(C)=N/C=C/F | 0 |
| C=C(C)/N=C/CF | 3 |
| CC1=NC(CF)C1 | 4 |
| C=C=NC(C)CF | 9 |
| FCCN=C1CC1 | 24 |

| isomer | energy |
|---|---|
| C=C1OB(C#N)COC=C1C | 0 |
| C=C=C(C)/C=[O+]/[B-]1(C#N)CO1 | 36 |
| C=C=C(C)/C=[O+]\[B-]1(C#N)CO1 | 39 |
| C=C1C(C)=C[O+]1[B-]1(C#N)CO1 | 54 |

| isomer | energy |
|---|---|
| C[C@H]1O[C@H]2SC[C@@H]1[C@H]2Cl | 0 |
| CC/C(CS)=C(/Cl)C=O | 14 |
| C[C@H]1OC=C(Cl)[C@H]1CS | 15 |
| C=C[C@H](CS)[C@@H](Cl)C=O | 19 |

| isomer | energy |
|---|---|
| NC(=O)/C=C/[SiH3] | 0 |
| C=C([SiH3])C(N)=O | 0 |
| N=C(O)/C=C\[SiH3] | 12 |
| NC(O)=C=C[SiH3] | 40 |
| C#CC(N)(O)[SiH3] | 49 |

| isomer | energy |
|---|---|
| CCCC#C/C(O)=N/C | 0 |
| CCC=C=C=C(O)NC | 14 |
| CNC(O)C#CC1CC1 | 22 |
| CCC=C=C=C([O-])[NH2+]C | 34 |

| isomer | energy |
|---|---|
| C=C=C(O)CC(C)NC(=O)Cl | 0 |
| C=C=C(O)CC(C)(N)C(=O)Cl | 10 |
| C=C=C(O)C[C@]1(C)N[C@@]1(O)Cl | 39 |